Easiest reactions found, calculated (gas phase, electronic energies; products apart; ±0.6 kcal/mol)

# C=C(N)S/C(C)=C\N
- CC(=[NH2+])S/C(C)=C\[NH-]: Ea = 30.6 kcal/mol, ΔE = 27.5 kcal/mol
- C=CN.CC(=S)C=N: Ea = 55.8 kcal/mol, ΔE = 22.1 kcal/mol
- C=C([NH-])[SH+]/C(C)=C\N: Ea = 59.5 kcal/mol, ΔE = 50.7 kcal/mol
- C/C(S)=C/N.C=C=N: Ea = 65.5 kcal/mol, ΔE = 29.2 kcal/mol
- C#CN.CC(=S)CN: Ea = 71.0 kcal/mol, ΔE = 47.7 kcal/mol